Substituent effects on [R]C1=NCCO1 ([1,3] shift of a group), calculated (gas phase, no zero-point energy; closed-shell steps only; lowest routes found)

R = 2-thienyl: c1csc(C2=NCCO2)c1 → O=C(c1cccs1)N1CC1

| R | barrier (kcal/mol) | reaction energy (kcal/mol) |
|---|---|---|
| bromo | 54.1 ± 0.4 | 7.7 ± 0.4 |
| mercapto | 55.5 ± 0.5 | 11.1 ± 0.4 |
| chloro | 55.9 ± 0.4 | 8.5 ± 0.4 |
| fluoro | 56.2 ± 0.4 | 6.3 ± 0.4 |
| amino | 56.7 ± 0.4 | 9.8 ± 0.4 |
| dimethylphosphino | 57.0 ± 0.6 | 17.3 ± 0.6 |
| trifluoromethoxy | 57.2 ± 0.7 | 10.8 ± 0.7 |
| trimethylsilyl | 57.4 ± 0.6 | 19.8 ± 0.6 |
| cyano | 58.2 ± 0.5 | 15.9 ± 0.5 |
| acetoxy | 58.4 ± 0.6 | 9.9 ± 0.6 |
| H | 58.5 ± 0.3 | 16.9 ± 0.3 |
| trifluoromethyl | 59.1 ± 0.6 | 16.1 ± 0.6 |
| fluoromethyl | 59.3 ± 0.5 | 15.6 ± 0.5 |
| 2-thienyl | 59.6 ± 0.7 | 15.9 ± 0.7 |
| allyl | 60.1 ± 0.6 | 16.3 ± 0.6 |
| methoxycarbonyl | 60.6 ± 0.7 | 16.9 ± 0.6 |
| ethyl | 61.0 ± 0.5 | 17.4 ± 0.5 |
| methyl | 61.1 ± 0.4 | 17.3 ± 0.4 |
| tert-butyl | 61.3 ± 0.6 | 18.0 ± 0.6 |